Lowest calculated barriers found (electronic energies, gas phase; reactants and products apart; closed-shell steps only; machine-learned potential)

C=C(OC)ON.NCCP
→ COC(C)(ON)PCCN: barrier 1.86 ± 0.03 eV, energy change -0.91 ± 0.03 eV  (addition)

CCN1CC(C)(CC[SiH3])O1
→ C=NCC.CC(=O)CC[SiH3]: barrier 1.66 ± 0.09 eV, energy change -1.23 ± 0.03 eV  (retro-[2+2] cycloaddition)
→ CCN(O)C/C(C)=C\C[SiH3]: barrier 2.71 ± 0.03 eV, energy change -0.25 ± 0.03 eV
→ CCN1[CH-]C(C)(CC[SiH3])[OH+]1: barrier 3.86 ± 0.03 eV, energy change 3.73 ± 0.03 eV  (hydrogen shift)

C=C[C@H](CO)[C@H](C)F
→ C/C=C\C(C)F.C=O: barrier 1.97 ± 0.02 eV, energy change 0.86 ± 0.02 eV  (loss of formaldehyde)
→ C/C=C/C(C)F.C=O: barrier 2.01 ± 0.02 eV, energy change 0.79 ± 0.02 eV  (loss of formaldehyde)
→ C/C=C/CO.C=CF: barrier 2.81 ± 0.02 eV, energy change 1.18 ± 0.02 eV
→ C=CC(=C)C(C)F.O: barrier 3.01 ± 0.02 eV, energy change 0.39 ± 0.02 eV  (loss of water)
→ C[C@H](F)[C@H]1CO[C@H]1C: barrier 3.06 ± 0.02 eV, energy change 0.29 ± 0.02 eV
→ C[C@H](F)[C@@H]1CCOC1: barrier 3.32 ± 0.02 eV, energy change -0.37 ± 0.02 eV
→ C=C[C@H](C=O)[C@H](C)F.[H][H]: barrier 4.08 ± 0.03 eV, energy change 1.15 ± 0.02 eV  (loss of hydrogen)

CCN(C)C(C)(CO)ON
→ C=C(CO)ON.CCNC: barrier 3.05 ± 0.03 eV, energy change 0.91 ± 0.03 eV

C/C(=C\Br)NO.[SiH3]/C=C1/CN1
→ C/C(=N/O)[C@H](Br)[C@H]([SiH3])[C@@H]1CN1: barrier 1.32 ± 0.03 eV, energy change -1.84 ± 0.03 eV  (addition)

C1=CSCPC1.CP1CCCN1
→ CP1NCC[C@H]1[C@H]1CCPCS1: barrier 4.00 ± 0.04 eV, energy change -0.97 ± 0.04 eV  (addition)